Calculated reactions (gas phase, no zero-point energy; relative to separate molecules; machine-learned potential, ±3 kJ/mol)

C1=C[CH:4]=[CH:3]C1.CC([NH:1]CC(=O)F)=[O:2]>>C/C(=[N:1]/CC(=O)F)[O:2][CH:4]1C=CC[CH2:3]1
broken N1–H5; formed O2–C4, H5–C3
barrier 206 kJ/mol; ΔE +11 kJ/mol

C1=[CH:2]C[CH:3]=C1.CC(=O)[NH:1]CC(=O)F>>CC(=O)[N:1](CC(=O)F)[CH:3]1C=C[CH2:2]C1
broken N1–H4; formed N1–C3, H4–C2
barrier 236 kJ/mol; ΔE -59 kJ/mol

C1=C[CH:3]=[CH:2]C1.CC(=O)[NH:1]CC(=O)F>>CC(=O)[N:1](CC(=O)F)[CH:2]1CC=C[CH2:3]1
broken N1–H4; formed N1–C2, H4–C3
barrier 270 kJ/mol; ΔE -56 kJ/mol

---

C1=C[CH:4]=C[CH2:3]1.NCC[C:1](F)=[O:2]>>NCC[C:1](F)([OH:2])[CH:4]1C=C[CH:3]=C1
broken C3–H5; formed C1–C4, O2–H5
barrier 166 kJ/mol; ΔE -19 kJ/mol

C1=C[CH:4]=[CH:3]C1.NC[CH2:1]C(F)=[O:2]>>NC/[CH:1]=C(/F)[O:2][CH:3]1CC=C[CH2:4]1
broken C1–H5; formed O2–C3, H5–C4
barrier 205 kJ/mol; ΔE +56 kJ/mol

C1=[CH:2]C[CH:3]=C1.NC[CH2:1]C(=O)F>>NC[C@@H:1](C(=O)F)[C@H:3]1C=C[CH2:2]C1
broken C1–H4; formed C1–C3, H4–C2
barrier 207 kJ/mol; ΔE -72 kJ/mol

---

C1=[CH:3]C[CH:4]=C1.O=C(F)C[C:1]#[CH:2]>>O=C(F)C[C:1]1=[CH:2][C@H:3]2C=C[C@@H:4]1C2
formed C1–C4, C2–C3
barrier 88 kJ/mol; ΔE -149 kJ/mol

C1=C[CH:4]=C[CH2:3]1.O=C(F)C[C:1]#[CH:2]>>O=C(F)C/[CH:1]=[CH:2]/[CH:4]1C=C[CH:3]=C1
broken C3–H5; formed C1–H5, C2–C4
barrier 151 kJ/mol; ΔE -159 kJ/mol

C#C[CH2:1]C(F)=[O:2].C1=C[CH:4]=[CH:3]C1>>C#C/[CH:1]=C(\F)[O:2][CH:3]1CC=C[CH2:4]1
broken C1–H5; formed O2–C3, H5–C4
barrier 169 kJ/mol; ΔE +24 kJ/mol